Calculated reaction path (electronic energies, gas phase; ±0.7 kcal/mol)

CCC#C[C@H](NC)[C@@H](C)N → C=N.CCC=C=CC(C)N

26
reactant, positions in Å
C -1.1 -0.6 -3.5
C 0.3 -0.8 -3.1
C 0.5 -0.7 -1.6
C 0.6 -0.7 -0.4
C 0.7 -0.6 1.0
N -0.5 -0.8 1.8
C -1.8 -0.5 1.1
C 1.3 0.8 1.5
C 0.4 2.0 1.2
N 1.7 0.7 2.9
H -1.2 -0.7 -4.6
H -1.5 0.3 -3.2
H -1.8 -1.4 -3.0
H 0.7 -1.8 -3.4
H 0.9 -0.0 -3.5
H 1.5 -1.3 1.4
H -0.5 -1.8 2.0
H -1.8 0.5 1.0
H -1.9 -1.0 0.1
H -2.6 -0.9 1.8
H 2.3 0.9 0.9
H 1.0 2.9 1.4
H -0.4 1.9 1.8
H 0.1 2.0 0.1
H 0.9 0.4 3.4
H 2.1 1.5 3.2

26
transition state, 48.1 kcal/mol above the reactant
C -1.8 -0.6 -3.1
C -0.3 -0.8 -2.7
C -0.1 -0.8 -1.2
C 1.0 -0.7 -0.5
C 1.2 -0.5 0.9
N -0.3 -0.8 1.7
C -1.5 -0.6 1.1
C 1.7 0.8 1.4
C 0.8 2.0 0.9
N 1.8 0.7 2.9
H -1.9 -0.7 -4.1
H -2.1 0.3 -2.7
H -2.4 -1.4 -2.6
H 0.0 -1.8 -3.1
H 0.3 -0.1 -3.2
H 1.7 -1.3 1.4
H -0.3 -1.8 1.9
H -1.8 0.5 0.9
H -1.1 -0.8 -0.6
H -2.3 -1.3 1.1
H 2.7 0.9 1.0
H 1.3 2.9 1.3
H -0.2 1.9 1.3
H 0.8 2.0 -0.1
H 0.8 0.6 3.3
H 2.2 1.6 3.3

26
product, +12.1 kcal/mol relative to the reactant
C -1.1 -0.2 -3.2
C -0.2 -1.2 -2.6
C -0.3 -1.2 -1.1
C 0.6 -0.9 -0.3
C 1.6 -0.5 0.5
N -1.1 -0.5 2.6
C -2.4 -0.8 2.4
C 1.8 0.9 1.0
C 0.8 1.9 0.4
N 1.8 0.9 2.5
H -1.0 -0.2 -4.3
H -0.9 0.8 -2.9
H -2.1 -0.4 -3.0
H -0.4 -2.2 -3.0
H 0.9 -1.0 -2.9
H 2.3 -1.2 0.9
H -0.5 -1.2 2.2
H -3.1 -0.1 2.8
H -1.3 -1.5 -0.7
H -2.7 -1.6 1.8
H 2.8 1.2 0.7
H 1.0 2.9 0.8
H -0.2 1.6 0.7
H 0.9 1.9 -0.7
H 0.8 0.7 2.8
H 2.1 1.8 2.8

Changing bonds at start, saddle and product (Å; atoms numbered as listed): C5-N6 1.47, 1.73, 3.44; C7-H19 1.09, 1.78, 3.37; C3-H19 2.95, 1.16, 1.09


C=C(O)/N=C/ONS → C=C(O)NC=O.N=S

14
reactant, positions in Å
C -1.5 -1.7 0.8
C -0.4 -1.1 1.1
O 0.3 -1.3 2.2
N 0.2 -0.1 0.3
C 0.4 -0.3 -1.0
O 0.9 0.5 -1.8
N 1.4 1.7 -1.2
S 0.1 2.9 -0.9
H -2.1 -1.4 -0.1
H -2.0 -2.4 1.5
H 1.1 -0.8 2.2
H 0.0 -1.2 -1.4
H 1.9 2.1 -2.0
H -0.1 2.5 0.4

14
transition state, 17.5 kcal/mol above the reactant
C -1.7 -1.2 1.0
C -0.5 -0.6 1.2
O 0.1 -0.7 2.4
N 0.2 0.1 0.2
C 0.3 -0.4 -1.0
O 0.9 0.2 -2.0
N 1.6 1.6 -1.4
S 0.4 2.6 -0.8
H -2.2 -1.0 0.0
H -2.2 -1.7 1.7
H 1.0 -0.4 2.3
H -0.1 -1.4 -1.3
H 1.9 1.9 -2.4
H 0.2 1.3 0.2

14
product, -22.1 kcal/mol relative to the reactant
C -1.2 -1.8 1.0
C -0.3 -0.9 1.1
O 0.4 -0.7 2.2
N 0.1 -0.1 -0.0
C 0.2 -0.5 -1.3
O 0.5 0.2 -2.2
N 0.6 2.8 -0.8
S 0.8 4.3 -1.0
H -1.9 -1.9 0.1
H -1.4 -2.5 1.8
H 1.3 -0.3 2.0
H 0.1 -1.6 -1.4
H 0.7 2.3 -1.7
H 0.2 0.9 0.1

Bond lengths, start to saddle to product (Å; atoms in order): O6-N7 1.46, 1.59, 2.94; S8-H14 1.34, 1.66, 3.59; N4-H14 2.64, 1.24, 1.02


C/N=C1/CCC(F)=C1C → C=[NH+][C-]1CCC(F)=C1C ([1,2] hydrogen shift)

19
reactant, positions in Å
C -1.5 1.9 0.9
N -0.8 1.6 -0.3
C -0.1 0.5 -0.5
C 0.6 0.3 -1.8
C 1.2 -1.1 -1.7
C 0.9 -1.5 -0.3
F 1.4 -2.6 0.2
C 0.2 -0.6 0.4
C -0.1 -0.8 1.9
H -1.1 2.8 1.3
H -2.5 2.2 0.6
H -1.5 1.1 1.6
H -0.1 0.4 -2.6
H 1.4 1.1 -1.9
H 2.3 -1.1 -1.9
H 0.7 -1.8 -2.4
H -1.2 -0.9 2.0
H 0.2 0.0 2.5
H 0.3 -1.7 2.2

19
transition state, 72.5 kcal/mol above the reactant
C -1.7 1.8 1.0
N -1.0 1.4 -0.2
C -0.1 0.5 -0.4
C 0.7 0.4 -1.6
C 1.3 -1.0 -1.7
C 1.0 -1.4 -0.3
F 1.5 -2.6 0.2
C 0.2 -0.7 0.5
C -0.2 -0.9 1.9
H -0.8 2.5 0.1
H -2.6 2.4 0.7
H -1.7 1.2 1.9
H 0.1 0.6 -2.5
H 1.5 1.2 -1.6
H 2.4 -1.0 -1.9
H 0.8 -1.7 -2.4
H -1.3 -1.1 1.9
H 0.0 -0.1 2.5
H 0.3 -1.8 2.2

19
product, +34.7 kcal/mol relative to the reactant
C -1.7 1.8 1.1
N -0.9 1.5 -0.0
C -0.1 0.5 -0.3
C 0.7 0.5 -1.6
C 1.4 -0.9 -1.6
C 1.1 -1.4 -0.2
F 1.6 -2.6 0.2
C 0.2 -0.7 0.5
C -0.3 -1.1 1.8
H -1.0 2.2 -0.7
H -2.3 2.7 1.0
H -1.8 1.1 1.9
H 0.1 0.7 -2.5
H 1.5 1.3 -1.5
H 2.4 -0.9 -1.8
H 0.9 -1.6 -2.4
H -1.4 -1.2 1.8
H -0.1 -0.3 2.6
H 0.1 -2.0 2.2

Changing bonds at start, saddle and product (Å; atoms numbered as listed): C1-H10 1.09, 1.43, 1.98; N2-H10 2.07, 1.16, 1.01